Computed reactions, easiest found (gas phase, electronic energies; products apart; closed-shell steps only; from a machine-learned potential)

{"reactant": "CCC(C)(OC)SC=O", "reactions_kj_mol": [{"product": "C=C(CC)OC.OC=S", "reaction_energy": 87, "barrier": 151, "error": 3}, {"product": "CCC(C)(S)OC.[C-]#[O+]", "reaction_energy": 16, "barrier": 236, "error": 3, "type": "loss of carbon monoxide"}, {"product": "C=C(CC)SC=O.CO", "reaction_energy": 76, "barrier": 297, "error": 3, "type": "loss of methanol"}, {"product": "C/C=C(/C)SC=O.CO", "reaction_energy": 66, "barrier": 307, "error": 3, "type": "loss of methanol"}]}

* * *

{"reactant": "C=C1C=CCOCC1", "reactions_kj_mol": [{"product": "C=CCC(=C)CC=O", "reaction_energy": 4, "barrier": 245, "error": 1}, {"product": "C=CC(=C)/C=C\\CO", "reaction_energy": 43, "barrier": 279, "error": 1}, {"product": "C[C@@]12C=CCO[C@@H]1C2", "reaction_energy": 30, "barrier": 337, "error": 9}]}